Lowest calculated barriers found (electronic energies, gas phase; reactants and products apart; closed-shell steps only)

From B1CC12CC2.O[C@H]1C[C@H]1SS

| product | barrier (eV) | reaction energy (eV) | kind |
|---|---|---|---|
| O[C@H]1CC2(BC[C@H]1SS)CC2 | 0.65 ± 0.03 | -3.57 ± 0.03 |  |

* * *

From CCO/C(O)=C(\F)Br

| product | barrier (eV) | reaction energy (eV) | kind |
|---|---|---|---|
| C=C.O=C(O)C(F)Br | 1.60 ± 0.03 | -0.49 ± 0.02 | loss of ethylene |
| CCO.O=C=C(F)Br | 1.96 ± 0.02 | 1.17 ± 0.02 | loss of ethanol |
| CCC(F)(Br)C(=O)O | 2.72 ± 0.09 | -1.88 ± 0.02 | [1,3] shift of a group |
| C=C.OC(O)=C(F)Br | 2.74 ± 0.02 | 0.67 ± 0.02 | loss of ethylene |

* * *

From CC(=C=C=N)OC(C)O

| product | barrier (eV) | reaction energy (eV) | kind |
|---|---|---|---|
| CC(=O)C=C=N.CC=O | 0.86 ± 0.03 | -0.32 ± 0.03 | loss of acetaldehyde |
| C=CO.CC(=O)C=C=N | 2.02 ± 0.03 | 0.08 ± 0.03 |  |
| CC#CC#N.CC(O)O | 2.26 ± 0.03 | -0.04 ± 0.03 |  |
| CC(O)=C=C=N.CC=O | 2.45 ± 0.03 | 0.63 ± 0.03 | loss of acetaldehyde |
| C/C(=C\C#N)OC(C)O | 2.97 ± 0.03 | -1.52 ± 0.03 |  |

* * *

From CC12COCN(SC1)C2=O

| product | barrier (eV) | reaction energy (eV) | kind |
|---|---|---|---|
| C=O.C=[N+]1SCC(C)=C1[O-] | 2.28 ± 0.03 | 2.04 ± 0.03 | retro-[4+2] cycloaddition |
| CC12COCN=C1OSC2 | 2.63 ± 0.09 | 0.38 ± 0.03 | [1,3] shift of a group |
| CC1(CS)COC=NC1=O | 4.96 ± 0.04 | -0.54 ± 0.03 |  |

* * *

From COC[C@H]1CC(C)=[O+][C@H]1O

| product | barrier (eV) | reaction energy (eV) | kind |
|---|---|---|---|
| C=[O+]CC(CO)CC(C)=O | 1.95 ± 0.02 | 1.05 ± 0.02 |  |

* * *

From CC/C(C)=C(\N)CC#N

| product | barrier (eV) | reaction energy (eV) | kind |
|---|---|---|---|
| C#N.C=C(N)C(=C)CC | 2.58 ± 0.03 | 1.18 ± 0.03 | loss of hydrogen cyanide |
| CCC(C)C(=N)CC#N | 3.05 ± 0.03 | -0.05 ± 0.03 | [1,3] hydrogen shift |
| C.C=C(C)C(=N)CC#N | 3.05 ± 0.03 | 0.74 ± 0.03 | loss of methane |
| C#N.C=C(N)/C(C)=C\C | 3.62 ± 0.03 | 1.19 ± 0.03 | loss of hydrogen cyanide |
| CC/C(C)=C1/CC(=N)N1 | 3.75 ± 0.09 | 0.62 ± 0.03 |  |

* * *

From CC(C)/C(=C\S)C(C)N

| product | barrier (eV) | reaction energy (eV) | kind |
|---|---|---|---|
| C.C/C=C(/C=S)C(C)N | 2.68 ± 0.03 | 0.56 ± 0.03 | loss of methane |

* * *

From CO/C(Br)=C\C1CC=C1F

| product | barrier (eV) | reaction energy (eV) | kind |
|---|---|---|---|
| C=C/C(F)=C/C=C(/Br)OC | 1.29 ± 0.03 | -0.67 ± 0.03 | ring opening |
| C=C/C(F)=C\C=C(\Br)OC | 1.51 ± 0.03 | -0.59 ± 0.03 | ring opening |
| C[C@H](C(=O)Br)[C@H]1CC=C1F | 3.14 ± 0.09 | -1.37 ± 0.03 | [1,3] shift of a group |

* * *

From C[SiH2]C1CCCC1=C=O

| product | barrier (eV) | reaction energy (eV) | kind |
|---|---|---|---|
| C[Si@H]1[C@@H]2CCC[C@@]21C=O | 1.43 ± 0.03 | 0.04 ± 0.03 |  |
| C[SiH-][C@H]1CCC[C@@H]1C#[O+] | 2.54 ± 0.03 | 2.06 ± 0.09 | [1,3] hydrogen shift |
| O=C1C[SiH2][C@H]2CCC[C@H]12 | 2.91 ± 0.03 | -0.61 ± 0.03 |  |
| OC1=C2CCCC2[SiH2]C1 | 3.15 ± 0.03 | -0.43 ± 0.03 |  |
| C[SiH]1CCCCC1=C=O | 3.36 ± 0.03 | -0.91 ± 0.03 |  |

* * *

From C=CN1COC1C=C=N

| product | barrier (eV) | reaction energy (eV) | kind |
|---|---|---|---|
| N=C1/C=C\OC/N=C\C1 | 1.32 ± 0.03 | -1.46 ± 0.03 | [3,3] sigmatropic shift |
| C=C/N=C/C=C=N.C=O | 1.65 ± 0.03 | 0.06 ± 0.03 | retro-[2+2] cycloaddition |
| C=CN=C.N=C=CC=O | 1.77 ± 0.03 | -0.13 ± 0.03 | retro-[2+2] cycloaddition |
| C=CNCO/C=C\C#N | 1.84 ± 0.03 | -1.45 ± 0.03 |  |
| C/C=N\COC=C=C=N | 2.10 ± 0.03 | 0.08 ± 0.03 |  |
| C=CN(/C=C/C#N)CO | 2.15 ± 0.03 | -1.78 ± 0.03 |  |
| C=C=NCO/C=C/C=N | 2.92 ± 0.03 | -0.48 ± 0.03 |  |

* * *

From BCC(Cl)/C(=N/C)SN

| product | barrier (eV) | reaction energy (eV) | kind |
|---|---|---|---|
| B.C=C(Cl)/C(=N/C)SN | 1.47 ± 0.03 | 1.69 ± 0.03 |  |
| C[N+]1=C(SN)C(Cl)[BH2-]C1 | 1.96 ± 0.03 | -0.34 ± 0.03 |  |

* * *

From CC[C@]1(C)N[C@@H](Br)[C@@]1(F)C=O

| product | barrier (eV) | reaction energy (eV) | kind |
|---|---|---|---|
| CCC(C)(Br)N/C=C(/F)C=O | 1.47 ± 0.03 | -0.62 ± 0.03 |  |